Computed reactions, easiest found (gas phase, electronic energies; products apart; from a machine-learned potential, ±3 kJ/mol)

O[C@]12CCC[C@H](NCC1)S2
  OC1(S)CCC/C=N\CC1   barrier 168 kJ/mol   ΔE 66 kJ/mol
  OC1([S-])CCC/C=[NH+]\CC1   barrier 197 kJ/mol   ΔE 177 kJ/mol  (ring opening)
  O=C1CCCC(S)NCC1   barrier 227 kJ/mol   ΔE 22 kJ/mol
  O/C1=C/CCC(S)NCC1   barrier 249 kJ/mol   ΔE 74 kJ/mol
  NCCC1(O)CCC=CS1   barrier 313 kJ/mol   ΔE 20 kJ/mol
  C1=C2CCCC(NC1)S2.O   barrier 313 kJ/mol   ΔE 120 kJ/mol  (loss of water)
  CCCC1NCCC(=O)S1   barrier 349 kJ/mol   ΔE -5 kJ/mol
  CCNC1CCCC(=O)S1   barrier 378 kJ/mol   ΔE -13 kJ/mol
  CCCC1(O)CCN=CS1   barrier 435 kJ/mol   ΔE 19 kJ/mol

* * *

CSC(F)C1=C(O)CCC1
  CS/C=C1/CCCC1=O.F   barrier 107 kJ/mol   ΔE 6 kJ/mol  (loss of hydrogen fluoride)
  CS.O=C1CCC/C1=C/F   barrier 161 kJ/mol   ΔE 76 kJ/mol  (loss of methanethiol)
  CS[C@H](F)[C@H]1CCCC1=O   barrier 287 kJ/mol   ΔE -36 kJ/mol  ([1,3] hydrogen shift)
  CCCC(=C=O)C(F)SC   barrier 378 kJ/mol   ΔE 62 kJ/mol

* * *

N[C@H]1N[C@@H](OCCl)[C@@H]1C=C=O
  N=CC(C=N)C=C=O.OCCl   barrier 221 kJ/mol   ΔE 47 kJ/mol
  N.O=C=C[C@@H]1C=N[C@H]1OCCl   barrier 248 kJ/mol   ΔE 80 kJ/mol  (loss of ammonia)
  N[C@@H]1[C@H]2C=C(O)N1[C@H]2OCCl   barrier 259 kJ/mol   ΔE 99 kJ/mol

* * *

CN1CC1C(=O)Br
  C=NC/C=C(\O)Br   barrier 171 kJ/mol   ΔE 4 kJ/mol
  C/N=C/CBr.[C-]#[O+]   barrier 230 kJ/mol   ΔE -32 kJ/mol  (loss of carbon monoxide)
  CN(C=C=O)CBr   barrier 267 kJ/mol   ΔE 14 kJ/mol
  C=CN(C)Br.[C-]#[O+]   barrier 282 kJ/mol   ΔE 76 kJ/mol  (loss of carbon monoxide)
  CN1C/C1=C(\O)Br   barrier 329 kJ/mol   ΔE 124 kJ/mol  ([1,3] hydrogen shift)